Calculated reactions, lowest barriers found (gas phase, no zero-point energy; reactants and products apart; closed-shell steps only; from a machine-learned potential)

Reactions of NC(N)C(=O)Br.O=C1CCPO1
→ NC(NC(=O)CCPO)C(=O)Br: activation energy 28.8 ± 0.9 kcal/mol, energy change -13.3 ± 0.8 kcal/mol
→ NC(N)=C(Br)OC1(O)CCPO1: activation energy 38.6 ± 0.8 kcal/mol, energy change 8.3 ± 0.8 kcal/mol  (addition)
→ NC(N)C(Br)OP1CCC(=O)O1: activation energy 41.2 ± 0.9 kcal/mol, energy change -28.9 ± 0.8 kcal/mol  (addition)
→ NC(N)C(O)(Br)OC1=CCPO1: activation energy 41.3 ± 0.9 kcal/mol, energy change 15.8 ± 0.8 kcal/mol  (addition)


Reactions of C=C(O)N1CO1.CCC1=NCC1
→ CCC1(CC(=O)N2CO2)CCN1: activation energy 8.3 ± 0.9 kcal/mol, energy change -31.3 ± 0.8 kcal/mol  (addition)
→ CCC1=CCN1C(C)(O)N1CO1: activation energy 39.1 ± 0.8 kcal/mol, energy change -18.8 ± 0.9 kcal/mol  (addition)


Reactions of C[C@H]1OC[C@]1(Cl)CF
→ C=CC(Cl)(CO)CF: activation energy 63.9 ± 0.6 kcal/mol, energy change -4.8 ± 0.6 kcal/mol
→ CC1OC/C1=C/F.Cl: activation energy 65.4 ± 0.6 kcal/mol, energy change 22.4 ± 0.6 kcal/mol  (loss of hydrogen chloride)
→ CC1OC=C1CF.Cl: activation energy 65.8 ± 0.6 kcal/mol, energy change 21.6 ± 0.6 kcal/mol  (loss of hydrogen chloride)
→ C=C(Cl)CF.CC=O: activation energy 66.0 ± 0.6 kcal/mol, energy change 6.4 ± 0.6 kcal/mol  (retro-[2+2] cycloaddition)
→ C/C=C(\Cl)CF.C=O: activation energy 66.3 ± 0.6 kcal/mol, energy change 12.0 ± 0.6 kcal/mol  (retro-[2+2] cycloaddition)
→ C=C(Cl)COC(C)F: activation energy 75.5 ± 2.1 kcal/mol, energy change -8.8 ± 0.6 kcal/mol
→ C[C@H]1OCC[C@@]1(F)Cl: activation energy 84.4 ± 0.6 kcal/mol, energy change -20.0 ± 0.6 kcal/mol


Reactions of O=C1N=CC(P)(CO)O1
→ C=O.O=c1[nH]cc(P)o1: activation energy 45.8 ± 0.6 kcal/mol, energy change 12.7 ± 0.6 kcal/mol  (loss of formaldehyde)
→ C=O.Oc1ncc(P)o1: activation energy 54.9 ± 0.6 kcal/mol, energy change 28.5 ± 0.6 kcal/mol  (loss of formaldehyde)
→ O=C(O)/N=C\C(=P)CO: activation energy 58.0 ± 0.7 kcal/mol, energy change 10.0 ± 0.6 kcal/mol
→ O=C(O)/N=C\C(P)=C\O: activation energy 69.6 ± 0.6 kcal/mol, energy change 1.9 ± 0.6 kcal/mol
→ C=O.O=C1N=CC(P)O1: activation energy 92.3 ± 0.7 kcal/mol, energy change 22.4 ± 0.6 kcal/mol  (loss of formaldehyde)